Isomers, calculated energies in kcal/mol (gas phase, electronic energies; best shapes found)

isomer,energy
CC1=CC(N)C(C)=CN1,0.0
CC1=NC[C@]2(C)[C@H](N)[C@H]12,10.7 ± 0.6
CC1=C[C@@H]2N[C@]2(C)CN1,14.7 ± 0.6
C/C=C/N/C(C)=C\C=N,18.9 ± 0.7
C=C1[C@@H](N)C[C@@]2(C)N[C@@H]12,19.9 ± 0.6
CC1=[NH+][CH-][C@@]2(C)N[C@H]2C1,45.0 ± 0.6

isomer,energy
CCN(C=O)C(C)(C)O,0.0
CCN(COC)C(C)=O,12.2 ± 0.6
CCN1COCC1(C)O,21.2 ± 0.6
CCNCOCC(C)=O,25.8 ± 0.6
CC[NH+]1CO[CH-]C1(C)O,84.5 ± 0.7

isomer,energy
C=CC(=C)C(=C)N(C)C,0.0
C=CC=C=C(C)N(C)C,11.3 ± 0.6
C=C1C/C1=C(/C)N(C)C,23.9 ± 0.6
C=C(C1=C(C)C1)N(C)C,25.4 ± 0.6

isomer,energy
N#C/C(C=N)=C(\O)C=S,0.0
N=C=C1C(=N)SC=C1O,5.4 ± 0.6
N#CC(=C=N)/C(O)=C\S,15.9 ± 0.6
N=C=C(C#[NH+])/C([O-])=C\S,64.5 ± 0.6

isomer,energy
C[C@H]1C[C@@H]1C(=O)O,0.0
CC1(C(=O)O)CC1,0.2 ± 0.3
C=C(C)C=C(O)O,17.6 ± 0.3
C=CC(C)=C(O)O,18.7 ± 0.3
C[C@@]12C[C@@H]1C2(O)O,46.5 ± 0.3

isomer,energy
N#CCC[C@@H]1CCN[C@@H]1CO,0.0
N#CCCC(/C=C\O)CCN,8.7 ± 0.8
N=C1C[C@@H]1[C@@H]1CCN[C@@H]1CO,37.0 ± 0.8

isomer,energy
NCC1(Br)CCCO1,0.0
NC[C@H]1C[C@@H](Br)CO1,6.5 ± 0.6
NC[C@@H]1OCC[C@@H]1Br,7.2 ± 0.6
N/C=C\C(Br)CCO,9.8 ± 0.6
NC/C=C(/Br)CCO,19.4 ± 0.6

isomer,energy
O=C=C/C(=C\F)NC=O,0.0
N=C(C=C=O)C(F)C=O,5.5 ± 0.6
O=C=CC1=N[C@@H](O)[C@H]1F,17.6 ± 0.6
O=C=C=C1N[C@@H](O)[C@H]1F,24.4 ± 0.6

isomer,energy
C/N=C/CC/C(=N\O)C(=O)F,0.0
CN1CCCC1(N=O)C(=O)F,10.1 ± 0.8
C/N=C/CC/C(N=O)=C(\O)F,31.9 ± 0.8

isomer,energy
CSCCC=N,0.0
C=CCNSC,15.5 ± 0.4
CSNC1CC1,20.4 ± 0.4